Calculated reaction energies (electronic energies, gas phase; reactants and products apart; closed-shell steps only)

C#CC(N)(N)S.PC(S)/C=C\Br
→ C=C(C(Br)/C=C(/P)S)C(N)(N)S: energy change -44 ± 1 kcal/mol  (addition)

C[C@@H]1C=C[C@@](C#N)(C=O)C1
→ CC1=C[C@H]2[C@@H](O)[C@@]2(C#N)C1: energy change 10 ± 1 kcal/mol
→ C=O.CC1=CC=C(C#N)C1: energy change 19 ± 1 kcal/mol  (loss of formaldehyde)

CCC(C)(CS)NC
→ CCC(C)([CH-]S)[NH2+]C: energy change 53 ± 1 kcal/mol  ([1,3] hydrogen shift)
→ C/C=C(\C)CS.CN: energy change 18 ± 1 kcal/mol  (loss of methylamine)
→ C=S.CCC(C)NC: energy change 29 ± 1 kcal/mol
→ C.CC/C(CS)=N/C: energy change 14 ± 1 kcal/mol  (loss of methane)
→ CC/C(C)=N\C.CS: energy change 16 ± 1 kcal/mol  (loss of methanethiol)

C=N/C=C(\C)[SiH2]C(N)S
→ C=N/C=C(\C)[SiH2]C([NH3+])[S-]: energy change 21 ± 1 kcal/mol  ([1,3] hydrogen shift)
→ C=C(/C=N\C)[SiH2]C(N)S: energy change 5 ± 1 kcal/mol  ([1,5] hydrogen shift)
→ C=N/C=C(\C)[SiH2]C=N.S: energy change 20 ± 1 kcal/mol  (loss of hydrogen sulfide)
→ C=[N+]=C[C@@H](C)[SiH2][C@H](N)[S-]: energy change 42 ± 2 kcal/mol  ([1,4] hydrogen shift)
→ C[C@@]1([SiH2][C@H](N)S)C=NC1: energy change 7 ± 1 kcal/mol  (ring closure (ring of 4))
→ C=N/C=C(C)/[SiH]=C/N.S: energy change 38 ± 1 kcal/mol  (loss of hydrogen sulfide)

C[C@@H]1C[C@@H](CN)C1=O
→ CC(C)C(=O)/C=C/N: energy change -13 ± 1 kcal/mol
→ C[C@]1(C=O)C[C@H]1CN: energy change 7 ± 1 kcal/mol
→ C[C@@H]1C[C@@]1(C=O)CN: energy change 6 ± 1 kcal/mol
→ C=CCC(C=O)CN: energy change 5 ± 1 kcal/mol
→ CCCC1CNC1=O: energy change -13 ± 1 kcal/mol

B/C(O)=C/C(O)O
→ O.[OH+]=C/C=C1/[BH2-]O1: energy change 14 ± 1 kcal/mol  (loss of water)